Lowest calculated barriers found (gas phase, electronic energies; reactants and products apart; closed-shell steps only; machine-learned potential)

Reactions of CC(O)CPO.NC(=O)C(=O)O
- CC(O)CP(O)C(=O)C(=O)O.N: barrier 262 ± 4 kJ/mol, ΔE +61 ± 4 kJ/mol
Reactions of CC1NC(=O)NCO1
- CC1N=C(O)NCO1: barrier 189 ± 2 kJ/mol, ΔE +46 ± 2 kJ/mol
- CC1NC(O)=NCO1: barrier 189 ± 2 kJ/mol, ΔE +44 ± 2 kJ/mol
- C/C=N/C(=O)NCO: barrier 283 ± 2 kJ/mol, ΔE +33 ± 2 kJ/mol
- C=NC(=O)NC(C)O: barrier 289 ± 2 kJ/mol, ΔE +42 ± 2 kJ/mol
- C=COCNC(=N)O: barrier 290 ± 2 kJ/mol, ΔE +131 ± 2 kJ/mol
- CC(N=C=O)OCN: barrier 336 ± 2 kJ/mol, ΔE +72 ± 2 kJ/mol
Reactions of CC#CC[C@]12C[C@H]1O2
- C=CC(=O)CC#CC: barrier 78 ± 2 kJ/mol, ΔE -243 ± 1 kJ/mol
- C=C(C=O)CC#CC: barrier 83 ± 2 kJ/mol, ΔE -244 ± 1 kJ/mol
Reactions of FC1C=CNC=C1
- FC1C=C[CH-][NH+]=C1: barrier 128 ± 2 kJ/mol, ΔE +78 ± 2 kJ/mol
- F[C@H]1[C@H]2C=NC[C@@H]12: barrier 293 ± 2 kJ/mol, ΔE +85 ± 2 kJ/mol
- Fc1ccncc1.[H][H]: barrier 299 ± 2 kJ/mol, ΔE +43 ± 2 kJ/mol
Reactions of C=C(Br)OCF.C[C@H]1SN[C@H]1O
- C[C@H]1SN[C@H]1O[C@@](C)(Br)OCF: barrier 190 ± 4 kJ/mol, ΔE -116 ± 4 kJ/mol
- C[C@H]1SN[C@H]1OC[C@H](Br)OCF: barrier 258 ± 4 kJ/mol, ΔE -75 ± 4 kJ/mol
Reactions of F[C@]12C[Si@H]1S2.NCC1CN=N1
- C=N/[N+]([CH-]CN)=[SiH]/SC(=C)F: barrier 127 ± 3 kJ/mol, ΔE -114 ± 3 kJ/mol
Reactions of C=CC(C=O)(CN)OC
- C/C=C(\C=O)CN.C=O: barrier 174 ± 3 kJ/mol, ΔE +13 ± 3 kJ/mol
- C/C=C(/C=O)OC.C=N: barrier 198 ± 3 kJ/mol, ΔE +60 ± 3 kJ/mol
- C=C[C@]1(OC)CN[C@@H]1O: barrier 211 ± 3 kJ/mol, ΔE +32 ± 3 kJ/mol
- C#C.CO/C(=C\O)CN: barrier 308 ± 3 kJ/mol, ΔE +176 ± 3 kJ/mol
Reactions of CCC[C@H](C)N(N)[C@H](O)CC
- CCC=O.CCCC(C)NN: barrier 316 ± 3 kJ/mol, ΔE +59 ± 3 kJ/mol
Reactions of C[C@H](O)C[C@@]1(F)CCO1
- CC(O)/C=C1/CCO1.F: barrier 222 ± 3 kJ/mol, ΔE +93 ± 3 kJ/mol
- CC(O)CC1=CCO1.F: barrier 235 ± 3 kJ/mol, ΔE +108 ± 3 kJ/mol
- C/C=C/C1(F)CCO1.O: barrier 289 ± 3 kJ/mol, ΔE +68 ± 3 kJ/mol
- C=C(F)CC(C)O.C=O: barrier 291 ± 3 kJ/mol, ΔE +92 ± 3 kJ/mol
- C=CCC1(F)CCO1.O: barrier 312 ± 3 kJ/mol, ΔE +69 ± 3 kJ/mol
- C.O=CCC1(F)CCO1: barrier 383 ± 3 kJ/mol, ΔE +60 ± 3 kJ/mol
- CC1(F)CCO1.CC=O: barrier 388 ± 3 kJ/mol, ΔE +62 ± 3 kJ/mol
Reactions of ClCC12C=C1C2.S=C1N2CC12S
- S[C@@]1([C@@H]2C3=C[C@@]32CCl)N2C[C@@]21S: barrier 81 ± 4 kJ/mol, ΔE -70 ± 4 kJ/mol
Reactions of CC(C)CN(CN)CO
- C=O.CC(C)CNCN: barrier 164 ± 3 kJ/mol, ΔE +77 ± 3 kJ/mol
- C=N.CC(C)CNCO: barrier 235 ± 3 kJ/mol, ΔE +82 ± 3 kJ/mol
- C=NCN.CC(C)CO: barrier 405 ± 3 kJ/mol, ΔE +78 ± 3 kJ/mol
- CCC(C)N(CN)CO: barrier 485 ± 3 kJ/mol, ΔE +4 ± 3 kJ/mol
Reactions of N[C@H](C=O)C[C@@]1(CCl)CN1
- C/N=C(\CCl)CC(N)C=O: barrier 294 ± 3 kJ/mol, ΔE -40 ± 3 kJ/mol